Isomers, calculated energies in kcal/mol (electronic energies, gas phase; best shapes found)

CCN(C)C(=O)C=S < CCO/C(C=S)=N/C < C=NC1(OCC)CS1 < CCOC1S/C1=N\C < C=N/C(=C\S)OCC
0.0, 16.8 ± 0.6, 21.3 ± 0.6, 24.8 ± 0.6, 25.1 ± 0.6

C/N=C1\COC(C)C1 < C=NC1(C)CCOC1 < C=NC(=C)COCC < CCOCC1=NCC1 < CCOC1C/C1=N/C
0.0, 7.0 ± 0.6, 21.6 ± 0.6, 23.6 ± 0.6, 41.6 ± 0.6

C=C1C=CC(C=S)=C1 < CC1=CC(=C=S)C=C1 < CC1=CC2=CSC2=C1 < CC1=CC(C=S)=C=C1
0.0, 0.6 ± 2.1, 26.3 ± 2.1, 64.6 ± 2.1

C=C=C1CCCC1=S < C#CC1=C(S)CCC1 < C=CCC(=S)C#CC
0.0, 1.0 ± 0.6, 18.9 ± 0.6